Computed reactions, easiest found (electronic energies, gas phase; products apart; closed-shell steps only)

C=COC(=C=N)C(=C)C

| product | reaction energy (kJ/mol) | barrier (kJ/mol) |
|---|---|---|
| C=C(C)[C@]1(C#N)O[C@H]1C | -109 ± 3 | 150 ± 3 |
| C=C(C)C#CNCC=O | -9 ± 3 | 182 ± 3 |
| CC(=C=C=N)CCC=O | -42 ± 3 | 191 ± 3 |

C/N=C(\CN)CCF

| product | reaction energy (kJ/mol) | barrier (kJ/mol) |
|---|---|---|
| CN/C(=C\CF)CN | 9 ± 2 | 279 ± 2 |

C/C(C#CC=O)=C\F

| product | reaction energy (kJ/mol) | barrier (kJ/mol) |
|---|---|---|
| CC1=C=C=COC1F | 165 ± 2 | 233 ± 2 |
| C/C(=C\F)C1=CC1=O | 18 ± 2 | 263 ± 2 |
| C#C/C(C)=C/F.[C-]#[O+] | 1 ± 2 | 299 ± 2 |
| C/C(C#C[C]O)=C\F | 190 ± 2 | 339 ± 2 |

O=C=C=NC(O)=S

| product | reaction energy (kJ/mol) | barrier (kJ/mol) |
|---|---|---|
| O=C=C1N=C(O)S1 | -62 ± 2 | 77 ± 9 |
| O=C=C=NC(=O)S | -24 ± 2 | 113 ± 2 |
| N=C=C=O.O=C=S | -64 ± 2 | 151 ± 2 |
| O=C=C1N2SC12O | 156 ± 2 | 163 ± 2 |

NC1=C2SOC2C1

| product | reaction energy (kJ/mol) | barrier (kJ/mol) |
|---|---|---|
| NC(=C=S)CC=O | -214 ± 2 | 79 ± 9 |
| [CH2-]/C(N)=C1\C2O[S+]12 | -138 ± 2 | 80 ± 2 |
| CC1OSC1=C=N | -85 ± 2 | 369 ± 2 |

CC[SiH]1CCSCC1

| product | reaction energy (kJ/mol) | barrier (kJ/mol) |
|---|---|---|
| C=C[SiH](CC)CCS | 85 ± 2 | 321 ± 2 |
| [CH2-][S+]1CC[SiH](CC)C1 | 221 ± 2 | 350 ± 9 |
| C=CSCC[SiH2]CC | 118 ± 2 | 399 ± 3 |
| CC/[SiH]=C/CSCC | 193 ± 2 | 405 ± 2 |
| C/C=[SiH]/CCSCC | 196 ± 2 | 407 ± 2 |
| C/C=[SiH]\CCSCC | 199 ± 2 | 409 ± 2 |
| CCSCC[SiH]1CC1 | 152 ± 2 | 418 ± 2 |

CC1=C(O)C(C)C1

| product | reaction energy (kJ/mol) | barrier (kJ/mol) |
|---|---|---|
| C=C(C)/C(O)=C/C | -34 ± 1 | 148 ± 1 |
| C[C@H]1C[C@@H](C)C1=O | -58 ± 1 | 274 ± 1 |
| CCCC(C)=C=O | -38 ± 1 | 309 ± 1 |
| C=C=C(O)C(C)C | 41 ± 1 | 332 ± 8 |

C=C=C(N)CCON

| product | reaction energy (kJ/mol) | barrier (kJ/mol) |
|---|---|---|
| C=CC1(N)CCON1 | -101 ± 2 | 208 ± 2 |
| C=C=C(N)C=C.NO | 61 ± 2 | 296 ± 2 |